Calculated relative energies of isomers, kcal/mol (electronic energies, gas phase; best shapes found; machine-learned potential)

| isomer | energy |
|---|---|
| C/N=C(/F)SCl | 0.0 |
| [CH2-]/[NH+]=C(/F)SCl | 27.1 ± 0.5 |
| C/C(=N/F)SCl | 36.6 ± 0.4 |

---

| isomer | energy |
|---|---|
| CO[C@H]1CNC(=O)[C@@]1(O)Cl | 0.0 |
| COCC1(Cl)OCNC1=O | 12.4 ± 0.7 |
| C=NC(=O)C(O)(Cl)COC | 28.4 ± 0.7 |

---

| isomer | energy |
|---|---|
| CN1CN(C)B([O-])[NH2+]S1 | 0.0 |
| CN(B=O)CN(C)SN | 2.2 ± 0.7 |
| CN(/C=N/CBO)SN | 21.2 ± 0.7 |
| CN(CN1CB1O)SN | 29.7 ± 0.7 |

---

| isomer | energy |
|---|---|
| CN1NCCC1N | 0.0 |
| CCNN(C)C=N | 3.1 ± 0.5 |
| CNNCCC=N | 15.7 ± 0.5 |

---

| isomer | energy |
|---|---|
| CB1OC(CS)CS1 | 0.0 |
| CB1O[C@H](S)[C@H](C)S1 | 1.2 ± 0.6 |
| CB1OC(S)CCS1 | 1.7 ± 0.6 |
| CB(O)SCCC=S | 11.7 ± 0.6 |
| CB(O)SC/C=C/S | 12.6 ± 0.6 |
| C[B-]1(S)[O+]=CCCS1 | 27.6 ± 0.6 |
| CBOC(S)CC=S | 47.4 ± 0.6 |

---

| isomer | energy |
|---|---|
| CC1(C)C(=O)SN=C1F | 0.0 |
| C=C(C)C(=O)/C(F)=N/S | 29.7 ± 2.1 |
| CC1(C)C(=O)[N+]([S-])=C1F | 42.0 ± 2.1 |
| CC1(C)C(=O)C1(F)N=S | 74.9 ± 2.1 |